Computed reactant, transition state and product (gas phase, no zero-point energy; machine-learned potential, ±0.6 kcal/mol)

C[C@H](C[SiH3])[C@@H](N)N=C=O → CC(C=N)C[SiH3].N#CO

Reactant (Å):
C 0.270 -0.167 1.648
C -0.032 0.023 0.168
C 0.047 -1.306 -0.591
Si -1.179 -2.610 -0.040
C 0.917 1.048 -0.464
N 0.593 1.262 -1.849
N 0.936 2.282 0.332
C 0.172 3.203 0.466
O -0.483 4.154 0.667
H 1.273 -0.580 1.780
H 0.215 0.771 2.196
H -0.435 -0.864 2.101
H -1.046 0.431 0.065
H 1.058 -1.717 -0.497
H -0.107 -1.128 -1.656
H -1.262 -3.676 -1.058
H -0.795 -3.228 1.245
H -2.516 -1.999 0.124
H 1.934 0.659 -0.415
H -0.339 1.644 -1.944
H 1.239 1.914 -2.273

Transition state (Å), 30 kcal/mol above it:
C 0.540 -0.350 1.539
C 0.074 -0.016 0.128
C -0.093 -1.280 -0.748
Si -1.332 -2.525 -0.068
C 1.073 0.825 -0.580
N 0.751 1.656 -1.509
N 0.644 2.798 1.370
C -0.190 3.036 0.565
O -0.987 3.167 -0.367
H 1.449 -0.954 1.508
H 0.726 0.566 2.093
H -0.224 -0.928 2.057
H -0.872 0.529 0.155
H 0.872 -1.786 -0.864
H -0.422 -0.997 -1.752
H -1.643 -3.499 -1.131
H -0.779 -3.245 1.093
H -2.561 -1.817 0.337
H 2.127 0.620 -0.429
H -0.182 2.136 -1.428
H 1.487 2.178 -1.961

Product (Å), at +22 kcal/mol:
C 0.917 -0.287 1.279
C 0.269 -0.099 -0.093
C -0.005 -1.435 -0.800
Si -1.279 -2.526 0.050
C 1.176 0.723 -0.949
N 0.890 1.905 -1.330
N -0.998 2.643 2.088
C -1.043 2.926 0.961
O -1.100 3.227 -0.284
H 1.871 -0.810 1.188
H 1.080 0.675 1.763
H 0.270 -0.876 1.928
H -0.666 0.447 0.032
H 0.926 -1.998 -0.906
H -0.370 -1.248 -1.815
H -1.643 -3.631 -0.859
H -0.748 -3.098 1.301
H -2.481 -1.727 0.359
H 2.118 0.251 -1.239
H -0.343 2.733 -0.769
H 1.621 2.322 -1.899

Bond lengths, start to saddle to product (Å; atoms in order): C5-N7 1.47, 2.81, 4.20; N6-H20 1.01, 1.05, 1.59; O9-H20 3.63, 1.68, 1.03


C1PCC2CC1=N[SiH2]2 → C1[C@H]2C[C@]3(CP13)N[SiH2]2

Reactant (Å):
C 0.251 -1.928 0.648
P -1.150 -0.928 1.469
C -0.692 0.871 1.157
C 0.212 1.264 -0.035
C 1.372 0.247 0.009
C 0.608 -0.992 -0.440
N -0.058 -0.933 -1.539
Si -0.388 0.772 -1.771
H -0.203 -2.853 0.300
H 1.043 -2.117 1.368
H -1.994 -1.074 0.348
H -0.195 1.198 2.075
H -1.656 1.385 1.132
H 0.541 2.299 0.081
H 2.168 0.478 -0.701
H 1.805 0.153 1.007
H 0.367 1.478 -2.832
H -1.832 0.942 -2.017

Transition state (Å), 37 kcal/mol above it:
C 0.006 -1.590 1.266
P -1.733 -0.684 1.011
C -1.057 1.042 0.626
C 0.161 1.246 -0.312
C 1.308 0.348 0.250
C 0.638 -0.989 0.106
N 0.052 -1.240 -1.055
Si -0.074 0.307 -1.921
H 0.465 -1.339 2.218
H -0.212 -2.650 1.180
H -1.067 -1.424 -0.631
H -0.802 1.492 1.592
H -1.921 1.599 0.252
H 0.445 2.297 -0.363
H 2.226 0.429 -0.336
H 1.534 0.571 1.292
H -1.394 0.375 -2.565
H 1.001 0.519 -2.910

Product (Å), at +13 kcal/mol:
C -0.070 -1.633 1.416
P -1.487 -0.429 0.912
C -0.906 1.358 0.749
C 0.202 1.318 -0.327
C 1.134 0.277 0.304
C 0.248 -0.952 0.171
N 0.290 -1.306 -1.228
Si -0.231 0.272 -1.873
H 0.572 -1.454 2.269
H -0.517 -2.619 1.385
H -0.302 -2.093 -1.456
H -0.537 1.827 1.664
H -1.806 1.891 0.434
H 0.653 2.291 -0.526
H 2.063 0.104 -0.240
H 1.360 0.518 1.344
H -1.661 0.288 -2.244
H 0.574 0.650 -3.052

Bond lengths, start to saddle to product (Å; atoms in order): P2-H11 1.41, 1.92, 3.13; P2-C6 2.60, 2.56, 1.96; N7-H11 2.71, 1.21, 1.01


C#CCCC[N+](C)(C)[O-] → C#CCC=C.CN(C)O

Reactant (Å):
C -1.410 1.461 0.956
N 0.008 1.022 0.911
C 0.857 2.107 1.463
O 0.160 -0.098 1.679
C 0.437 0.759 -0.505
C -0.168 -0.499 -1.103
C 0.613 -1.767 -0.754
C 0.017 -2.951 -1.368
C -0.502 -3.913 -1.875
H -1.551 2.367 0.367
H -2.023 0.652 0.579
H -1.644 1.631 2.001
H 1.875 1.732 1.475
H 0.775 3.010 0.859
H 0.523 2.280 2.480
H 0.181 1.642 -1.092
H 1.522 0.671 -0.462
H -0.188 -0.375 -2.188
H -1.202 -0.618 -0.785
H 0.638 -1.867 0.330
H 1.645 -1.666 -1.099
H -0.949 -4.771 -2.308

Transition state (Å), 30 kcal/mol above it:
C -1.614 1.914 0.839
N -0.444 1.049 0.918
C 0.601 1.561 1.794
O -0.799 -0.212 1.237
C 0.272 0.803 -0.886
C -0.014 -0.549 -1.132
C 1.119 -1.567 -1.173
C 0.612 -2.927 -1.352
C 0.157 -4.028 -1.538
H -1.312 2.898 0.484
H -2.312 1.465 0.139
H -2.085 1.997 1.818
H 1.417 0.846 1.804
H 0.948 2.517 1.404
H 0.218 1.693 2.806
H -0.318 1.576 -1.361
H 1.291 1.102 -0.661
H -0.830 -0.758 -1.814
H -0.571 -0.688 0.168
H 1.697 -1.524 -0.245
H 1.818 -1.358 -1.987
H -0.240 -4.998 -1.698

Product (Å), at +4 kcal/mol:
C -1.978 1.841 1.309
N -0.685 1.228 1.061
C 0.150 1.298 2.247
O -0.957 -0.170 0.862
C 0.810 0.764 -1.815
C 0.605 -0.481 -2.242
C 1.518 -1.634 -1.922
C 0.828 -2.636 -1.107
C 0.210 -3.415 -0.426
H -1.823 2.898 1.513
H -2.597 1.736 0.422
H -2.490 1.378 2.160
H 1.096 0.804 2.046
H 0.338 2.347 2.474
H -0.328 0.819 3.109
H 0.120 1.561 -2.048
H 1.670 1.017 -1.209
H -0.273 -0.716 -2.832
H -0.542 -0.350 0.011
H 2.397 -1.272 -1.389
H 1.866 -2.105 -2.843
H -0.326 -4.102 0.179

Changing bonds at start, saddle and product (Å; atoms numbered as listed): N2-C5 1.50, 1.96, 3.27; C6-H19 1.09, 1.42, 2.53; O4-H19 2.86, 1.19, 0.96